Calculated reaction energies (electronic energies, gas phase; reactants and products apart; closed-shell steps only; ±0.03 eV)

C=C1O[SiH2]1.N=NC(O)CS
1. CC1(N/N=C(\O)CS)O[SiH2]1; reaction energy -1.77 eV  (addition)
2. O/C(CS)=N\NCC1O[SiH2]1; reaction energy -1.46 eV  (addition)
3. C=C(/N=N/C(O)CS)[SiH2]O; reaction energy -2.60 eV

C=C(C)CP(N)CC
1. CCP1CC(C)CN1; reaction energy -0.37 eV
2. C=C(C)/C=P/N.CC; reaction energy 0.88 eV  (loss of ethane)
3. C=C(C)P(N)CCC; reaction energy 0.12 eV

C=CC1(N(C)C)CCN1
1. C/C=C(\CC=N)N(C)C; reaction energy -0.66 eV
2. C=C.C=CC(=N)N(C)C; reaction energy 0.10 eV  (retro-[2+2] cycloaddition)
3. C=CC1=NCC1.CNC; reaction energy 0.57 eV  (loss of dimethylamine)